Computed reactions and barriers (gas phase, electronic energies; reactants and products apart; closed-shell steps only; from a machine-learned potential, ±2 kJ/mol)

CC(C)(C)[CH2:1][F:2].N[OH:3] → CC(C)(C)[CH2:1][O:3]N.[FH:2] (exchange): broken C1–F2, O3–H4; formed C1–O3, F2–H4; Ea = 249 kJ/mol, energy change -12 kJ/mol